Computed reactions, easiest found (gas phase, electronic energies; relative to separate molecules; products apart, ions in contact; closed-shell steps only)

C/C=C(\O)C(C)CBr

| product | reaction energy (kJ/mol) | barrier (kJ/mol) |
|---|---|---|
| Br.C=C(C)/C(O)=C/C | 74 ± 3 | 227 ± 3 |
| CCC(=O)C(C)CBr | -40 ± 2 | 265 ± 2 |
| CC[C@]1(O)C[C@@H]1CBr | 49 ± 2 | 337 ± 9 |
| CC=C=C(C)CBr.O | 114 ± 2 | 354 ± 2 |
| CC=C=O.CCCBr | 81 ± 2 | 382 ± 2 |

C=C(C)[C@@]1(F)C[C@@H](C)C1

| product | reaction energy (kJ/mol) | barrier (kJ/mol) |
|---|---|---|
| C=C(C)C1=CC(C)C1.F | 58 ± 3 | 244 ± 3 |
| C=C(C)C(=C)F.C=CC | 83 ± 3 | 293 ± 9 |
| C[C@H]1C[C@]2(C)C[C@]2(F)C1 | -49 ± 3 | 324 ± 9 |

C=CC1(O)CCS1

| product | reaction energy (kJ/mol) | barrier (kJ/mol) |
|---|---|---|
| C=CC(=O)CCS | -43 ± 2 | 139 ± 2 |
| C=CC(=[OH+])CC[S-] | 160 ± 9 | 166 ± 9 |
| C=C=C(O)CCS | 65 ± 2 | 168 ± 9 |
| C/C=C(/O)CC=S | 0 ± 2 | 190 ± 2 |
| C=C.C=CC(O)=S | 52 ± 2 | 278 ± 9 |
| C[C@H]1O[C@@]12CCS2 | 40 ± 2 | 295 ± 2 |
| C=CC(=O)SCC | -68 ± 2 | 341 ± 2 |

C=C1C[SiH](C)PN1O

| product | reaction energy (kJ/mol) | barrier (kJ/mol) |
|---|---|---|
| CC1=[N+](O)[P-][SiH](C)C1 | 7 ± 2 | 208 ± 2 |
| C=C1C[SiH](C)P=N1.O | -94 ± 2 | 211 ± 2 |

CON(S)C(F)(Cl)C=N

| product | reaction energy (kJ/mol) | barrier (kJ/mol) |
|---|---|---|
| CON1S[C@H](N)[C@]1(F)Cl | -10 ± 3 | 130 ± 3 |
| CO.N=CC(F)(Cl)N=S | -7 ± 9 | 163 ± 3 |
| CON(S)C(Cl)=C=N.F | 109 ± 3 | 262 ± 3 |
| C#[NH+].C[O-].F/C(Cl)=N\S | 312 ± 9 | 337 ± 9 |

CC[C@H]1N[C@@H](C[SiH2]C)NO1

| product | reaction energy (kJ/mol) | barrier (kJ/mol) |
|---|---|---|
| CC/C=N/C(C[SiH2]C)NO | 34 ± 3 | 274 ± 3 |

CNCNOC.SCCS

| product | reaction energy (kJ/mol) | barrier (kJ/mol) |
|---|---|---|
| CNCNSCCS.CO | -114 ± 3 | 241 ± 9 |

COCC1=CN(N)C1

| product | reaction energy (kJ/mol) | barrier (kJ/mol) |
|---|---|---|
| C=C(/C=N/N)COC | -112 ± 2 | 92 ± 2 |
| C=C1CN(N)C1.C=O | 33 ± 2 | 210 ± 3 |
| COCC1C=[N+]([NH-])C1 | 10 ± 2 | 299 ± 2 |

COCN(C)COC

| product | reaction energy (kJ/mol) | barrier (kJ/mol) |
|---|---|---|
| C=NCOC.COC | 81 ± 2 | 356 ± 9 |
| C.COCN(C)C=O | -89 ± 2 | 412 ± 3 |
| C=O.COCN(C)C | 47 ± 2 | 494 ± 9 |
| COCCN(C)OC | 116 ± 2 | 497 ± 3 |

ClC1CSCS1

| product | reaction energy (kJ/mol) | barrier (kJ/mol) |
|---|---|---|
| ClCC1SCS1 | 51 ± 2 | 251 ± 2 |
| [CH2-][S+]1SCC1Cl | 183 ± 2 | 286 ± 9 |
| C1SS1.C=CCl | 151 ± 2 | 289 ± 9 |
| SCS/C=C/Cl | 82 ± 2 | 301 ± 9 |
| C=S.ClC1CS1 | 184 ± 2 | 316 ± 9 |
| SCS/C=C\Cl | 76 ± 2 | 316 ± 9 |
| C=C(Cl)SCS | 78 ± 2 | 337 ± 2 |

CC1C=CN2C=C1O2.S/C(=C/Cl)[C-]1C2O[S+]12

| product | reaction energy (kJ/mol) | barrier (kJ/mol) |
|---|---|---|
| C[C@H]1C[C@H]([C@@H](Cl)/C([S-])=C2/C3O[S+]23)N2C=C1O2 | -146 ± 5 | 68 ± 5 |
| C[C@H]1C2=CN(O2)[C@@H]2[C@H]1[C@H](Cl)C(S)=C1SO[C@H]12 | -165 ± 5 | 106 ± 5 |
| C[C@H]1C=CN2OC1=C2[C@@H]1OS/C1=C(\S)CCl | -104 ± 5 | 231 ± 5 |

C/N=C(F)\N=C(/Br)C(N)=S

| product | reaction energy (kJ/mol) | barrier (kJ/mol) |
|---|---|---|
| C=N/C(F)=N\C(Br)C(N)=S | 12 ± 3 | 135 ± 3 |
| C/N=C(F)\N=C(/Br)C(=N)S | 45 ± 3 | 177 ± 3 |